Calculated start, saddle point and product (gas phase, no zero-point energy; machine-learned potential, ±0.8 kcal/mol)

CC1NC(C(=O)N(C)O)=CS1 → C/C=[NH+]\C(=C/[S-])C(=O)N(C)O (ring opening)

21
reactant, positions in Å
C 2.3 -0.4 -1.9
C 0.8 -0.7 -2.2
N -0.0 0.3 -1.5
C -0.5 -0.2 -0.3
C -1.3 0.8 0.5
O -2.1 1.6 -0.1
N -1.3 0.7 1.8
C -0.2 0.3 2.7
O -2.2 1.6 2.4
C -0.3 -1.5 -0.1
S 0.5 -2.3 -1.4
H 3.0 -1.1 -2.4
H 2.5 0.6 -2.4
H 2.5 -0.3 -0.9
H 0.6 -0.8 -3.2
H -0.8 0.6 -2.1
H 0.5 -0.2 2.1
H 0.2 1.2 3.1
H -0.6 -0.4 3.5
H -2.5 2.1 1.6
H -0.6 -2.0 0.8

21
transition state, 21 kcal/mol above the reactant
C 2.2 -0.3 -2.0
C 0.8 -0.2 -2.4
N -0.2 0.2 -1.6
C -0.3 -0.2 -0.3
C -1.2 0.7 0.5
O -1.9 1.5 -0.1
N -1.3 0.6 1.8
C -0.2 0.3 2.7
O -2.2 1.5 2.4
C -0.1 -1.5 -0.0
S 0.6 -2.6 -1.1
H 2.7 -1.2 -2.4
H 2.7 0.6 -2.3
H 2.3 -0.4 -0.9
H 0.6 -0.1 -3.5
H -1.0 0.6 -2.0
H 0.6 -0.2 2.2
H 0.2 1.2 3.2
H -0.6 -0.4 3.5
H -2.5 1.9 1.6
H -0.5 -1.9 0.9

21
product, +19 kcal/mol relative to the reactant
C 2.2 -0.2 -2.0
C 0.9 0.2 -2.4
N -0.1 0.3 -1.6
C -0.3 -0.3 -0.3
C -1.3 0.5 0.4
O -2.0 1.3 -0.2
N -1.4 0.4 1.8
C -0.3 0.2 2.7
O -2.4 1.2 2.3
C 0.1 -1.6 -0.0
S 0.7 -2.8 -1.0
H 2.3 -1.3 -2.1
H 3.0 0.2 -2.6
H 2.4 -0.0 -0.9
H 0.7 0.7 -3.4
H -1.0 0.8 -1.9
H 0.5 -0.2 2.2
H -0.0 1.2 3.1
H -0.6 -0.4 3.5
H -2.7 1.7 1.5
H -0.2 -1.9 1.0

Changing bonds at start, saddle and product (Å; atoms numbered as listed): C2–S11 1.85, 2.77, 3.34


CC[C@@H]1C[C@H](P)[C@H]1C → CCC(CC)CC=P

23
reactant, positions in Å
C 2.2 -0.5 -2.0
C 1.5 0.4 -1.0
C 0.5 -0.3 -0.1
C -0.7 -1.0 -0.7
C -1.5 -0.5 0.6
P -3.3 -0.1 0.4
C -0.4 0.5 0.8
C 0.0 0.8 2.2
H 2.8 -1.2 -1.4
H 1.5 -1.1 -2.6
H 2.8 0.0 -2.7
H 2.2 1.0 -0.5
H 0.9 1.1 -1.6
H 1.1 -1.0 0.5
H -0.7 -2.1 -0.9
H -1.1 -0.5 -1.6
H -1.4 -1.3 1.3
H -3.4 0.6 1.6
H -3.0 1.1 -0.4
H -0.7 1.4 0.3
H 0.9 1.5 2.3
H 0.3 -0.1 2.7
H -0.8 1.3 2.8

23
transition state, 66 kcal/mol above the reactant
C 2.1 -0.9 -1.9
C 1.4 0.3 -1.2
C 0.4 -0.0 -0.1
C -0.8 -0.9 -0.6
C -1.7 -1.2 0.5
P -3.4 -0.6 0.5
C -0.0 1.2 0.6
C 0.3 1.6 2.0
H 2.6 -1.5 -1.1
H 1.3 -1.6 -2.4
H 2.8 -0.6 -2.6
H 2.2 1.0 -0.8
H 0.9 0.9 -2.0
H 1.0 -0.6 0.7
H -0.4 -1.8 -1.1
H -1.3 -0.3 -1.4
H -1.4 -2.0 1.3
H -3.7 -0.8 1.9
H -3.1 0.8 0.7
H -0.6 1.9 -0.0
H 1.3 2.1 2.0
H 0.3 0.7 2.6
H -0.4 2.3 2.4

23
product, +1 kcal/mol relative to the reactant
C 2.0 -0.8 -1.7
C 1.2 0.4 -1.2
C 0.2 0.1 -0.1
C -0.9 -0.9 -0.6
C -1.7 -1.4 0.5
P -3.4 -1.1 0.6
C -0.3 1.4 0.5
C 0.1 1.6 1.9
H 2.6 -1.3 -0.9
H 1.4 -1.6 -2.2
H 2.8 -0.5 -2.4
H 1.9 1.1 -0.8
H 0.7 0.9 -2.0
H 0.8 -0.5 0.7
H -0.4 -1.7 -1.1
H -1.5 -0.3 -1.4
H -1.2 -2.0 1.3
H -3.6 -1.8 1.8
H -1.4 1.3 0.4
H -0.0 2.2 -0.1
H 1.2 1.6 2.0
H -0.3 0.8 2.6
H -0.3 2.5 2.3

Changing bonds at start, saddle and product (Å; atoms numbered as listed): C5–C7 1.55, 2.95, 3.07; P6–H19 1.41, 1.42, 3.11; C7–H19 2.98, 3.12, 1.09